Calculated relative energies of isomers, kcal/mol (electronic energies, gas phase; best shapes found; ±0.6 kcal/mol)

| isomer | energy |
|---|---|
| C=CCN/C=C\C(N)=O | 0.0 |
| NC1=C[C@@H]2C[C@@H](CN2)O1 | 7.3 |
| C=CC/N=C/C=C(/N)O | 11.6 |
| C=CC/N=C/CC(=N)O | 16.3 |

---

| isomer | energy |
|---|---|
| CC1(C=S)CN=C1N | 0.0 |
| NC1=NCC1CC=S | 3.0 |
| N=C=NC[C@@H]1C[C@H]1S | 5.8 |
| NC1=NC[C@@]12C[C@H]2S | 10.2 |
| N=C1NC[C@@]12C[C@H]2S | 10.4 |
| NC1=C(CC=S)CN1 | 14.8 |
| C=N/C(N)=C1\CC1S | 24.9 |
| NC1=NC=C1CCS | 32.2 |

---

| isomer | energy |
|---|---|
| CC1=NN=CC1=N | 0.0 |
| C=C1N=NCC1=N | 5.8 |
| C=C1N=[NH+][CH-]C1=N | 11.7 |
| N=C1C=NN2CC12 | 16.9 |
| C=C/N=N\CC#N | 21.1 |
| C=C1N=N[C@@H]2N[C@H]12 | 26.2 |
| C=N/N=C1/CC1=N | 54.0 |

---

| isomer | energy |
|---|---|
| C=CC(C)(C=N)C(C)=N | 0.0 |
| C=CC1(C)CNN=C1C | 1.7 |
| C=C[C@@]1(C)CN=N[C@@H]1C | 6.4 |
| C[C@@H]1[C@]2(C)CN=N[C@]12C | 8.9 |
| C=CC1(C)CNNC1=C | 18.9 |
| CC1=NN2C[C@@]1(C)[C@H]2C | 29.7 |